Calculated start, saddle point and product (gas phase, electronic energies; ±0.4 kcal/mol)

CCCC(C)F → C=CCCC.F (loss of hydrogen fluoride)

Reactant (Å):
C 1.82 -1.48 1.05
C 0.77 -1.15 0.00
C 0.11 0.20 0.25
C -0.95 0.54 -0.77
C -1.60 1.88 -0.53
F -1.95 -0.44 -0.71
H 1.37 -1.51 2.05
H 2.28 -2.44 0.87
H 2.61 -0.72 1.07
H 0.00 -1.93 -0.01
H 1.23 -1.15 -0.99
H -0.35 0.21 1.24
H 0.87 0.99 0.23
H -0.54 0.49 -1.78
H -2.02 1.92 0.48
H -0.87 2.68 -0.64
H -2.41 2.05 -1.25

Transition state (Å), 59.6 kcal/mol above it:
C 1.90 -1.44 0.89
C 0.73 -1.08 -0.01
C 0.32 0.37 0.14
C -0.78 0.81 -0.75
C -1.64 1.87 -0.44
F -2.16 -0.51 -0.19
H 1.65 -1.27 1.94
H 2.18 -2.48 0.79
H 2.78 -0.83 0.66
H -0.14 -1.70 0.22
H 0.99 -1.28 -1.05
H 0.06 0.61 1.17
H 1.17 1.02 -0.12
H -0.79 0.40 -1.75
H -2.32 0.82 -0.14
H -1.44 2.44 0.45
H -2.16 2.37 -1.25

Product (Å), at 12.1 kcal/mol:
C 1.86 -1.38 0.90
C 0.74 -0.92 -0.02
C 0.53 0.59 0.04
C -0.55 1.07 -0.87
C -1.58 1.83 -0.50
F -2.79 -0.88 0.28
H 1.61 -1.16 1.94
H 2.02 -2.45 0.82
H 2.79 -0.87 0.67
H -0.19 -1.43 0.23
H 0.98 -1.20 -1.05
H 0.31 0.90 1.07
H 1.47 1.08 -0.24
H -0.48 0.76 -1.91
H -2.35 -0.15 -0.08
H -1.69 2.17 0.52
H -2.33 2.16 -1.21

Bond lengths, start to saddle to product (Å; atoms in order): C4–F6 1.40, 1.99, 3.18; C5–H15 1.09, 1.28, 2.17; F6–H15 2.64, 1.33, 0.93